Substituent effects on [R]CC(O)OC (loss of hydrogen), computed (electronic energies, gas phase; products apart; closed-shell steps only; lowest routes found; from a machine-learned potential, ±0.5 kcal/mol)

R = chloro: COC(O)CCl → COC(=O)CCl.[H][H]

| R | barrier (kcal/mol) | reaction energy (kcal/mol) |
|---|---|---|
| amino | 84 | +11 |
| fluoro | 83 | +12 |
| chloro | 83 | +12 |
| dimethylamino | 81 | +11 |
| trifluoromethyl | 83 | +10 |
| cyanomethyl | 88 | +9 |
| methyl | 79 | +8 |
| silyl | 79 | +8 |
| methoxy | 83 | +11 |